Computed barriers for different R in [R]CC(=O)C=C with hydrogen fluoride (addition) (gas phase, no zero-point energy; relative to separate molecules; lowest routes found; ±3 kJ/mol)

R = allyl: C=CCCC(=O)C=C.F → C=CCCC(O)(F)C=C

R,barrier relative to R = H / kJ/mol,reaction energy / kJ/mol
methyl,-2,-31
formyl,-1,-37
fluoromethyl,-1,-29
H,0,-31
silyl,0,-24
difluoromethyl,0,-30
methoxymethyl,1,-42
tert-butyl,4,-23
allyl,8,-30
acetoxy,11,-36
carboxy,14,-41
(R = H: 138 kJ/mol)